Calculated relative energies of isomers, kcal/mol (electronic energies, gas phase; best shapes found; machine-learned potential, ±0.6 kcal/mol)

C[C@@H]1OC(=O)[C@@]2(F)C[C@@H]12 < CC1C=C(F)C(=O)CO1 < C=COC/C=C(/F)C=O < C=CC(CO)C(F)=C=O < C[C@@H]1OC[C@@H]1C(F)=C=O
0.0, 7.1, 31.9, 41.4, 46.2

C=CC(C)CC(C)=N < CC(=N)[C@@H]1CC[C@H]1C < C/C=N/[C@@H]1CC[C@H]1C
0.0, 1.2, 7.2

C[Si@@H]1CO[C@@]2(C)CC[C@@H]12 < C=C[SiH](C)COC(=C)C < C=C1CC[C@H]1[Si@H](C)CO < C[Si-]1C[OH+][C@@]2(C)CC[C@@H]12
0.0, 11.7, 16.1, 67.5

CC(CS)(NN)OCN < CC(S)(COCN)NN < CC([S-])(COCN)[NH2+]N
0.0, 3.1, 17.2

C/C=C/C=C(\C=O)C(C)=O < C/C=C\C=C(\C=O)C(C)=O < CC(=O)[C@@]1(C=O)C=C[C@@H]1C < CC1=C[C@@H]2[C@](C)(O)[C@]12C=O
0.0, 1.2, 16.4, 37.6

C=N[C@@H]1CCOC[C@@H]1C < C=NC(CC=O)C(C)C < C=N[C@H](CC)[C@@H](C)C=O < C=CCOCC/C=N/C < C=N[C@@H]1C[CH-][OH+]C[C@@H]1C
0.0, 0.9, 1.1, 21.4, 83.4